Calculated reaction energies (gas phase, electronic energies; reactants and products apart)

**C[C@H]1C[C@@H](N)OC1=S**

| product | reaction energy (kJ/mol) |
|---|---|
| CC(CC=N)C(=O)S | +39 ± 2 |
| CC(CC=N)C(O)=S | +47 ± 2 |
| CC(CC=O)C(N)=S | +13 ± 2 |
| CC(C=S)CC(N)=O | 0 ± 2 |

---

**C=C1/C(=C\N)C1C**

| product | reaction energy (kJ/mol) |
|---|---|
| CC1=C(C=N)C1C | -1 ± 2 |

---

**CB/C=C(/N)O.OCC(Cl)=C=S**

| product | reaction energy (kJ/mol) |
|---|---|
| CB/C=C(\O)[NH2+]/C([S-])=C(/Cl)CO | -1 ± 4 |
| CB(/C=C(/N)O)C(=S)C(Cl)CO | -161 ± 4 |
| CB[C@H](C(N)=O)[C@@](Cl)(C=S)CO | -144 ± 4 |

---

**CC(=C=N)O[SiH3]**

| product | reaction energy (kJ/mol) |
|---|---|
| C[C-](C=N)[O+]=[SiH2] | +109 ± 9 |
| CC(=O)C(=N)[SiH3] | -13 ± 2 |
| CC1=[C-][NH2+][SiH2]O1 | +40 ± 2 |
| CC1(O[SiH3])C=N1 | +27 ± 2 |
| CC(=O)C#N.[SiH4] | +58 ± 2 |

---

**O=C=C(CS)/N=C\Br**

| product | reaction energy (kJ/mol) |
|---|---|
| Br.O=C=C1CSC=N1 | -5 ± 3 |
| O=C1C(CS)=NC1Br | -1 ± 2 |
| O=C1SC/C1=N/CBr | -68 ± 2 |

---

**C#C[C@H]1PO[C@H]1OC**

| product | reaction energy (kJ/mol) |
|---|---|
| C#C/C=C\OC.O=P | +91 ± 2 |